Calculated barriers (gas phase, no zero-point energy; relative to separate molecules; from a machine-learned potential, ±2 kJ/mol)

CCC[C:1](=O)[F:2].N[NH2:3] → CCC[C:1](=O)[NH:3]N.[FH:2] (exchange): broken C1–F2, N3–H4; formed C1–N3, F2–H4; Ea = 98 kJ/mol

CCC[C:1](F)=[O:2].N[NH2:3] → CCC[C:1](F)([OH:2])[NH:3]N (addition): broken N3–H4; formed C1–N3, O2–H4; Ea = 127 kJ/mol

CC[CH2:1]C(F)=[O:2].NN → CC/[CH:1]=C(/F)[OH:2].NN (hydrogen shift, carried by another molecule): broken C1–H3; formed O2–H3; Ea = 174 kJ/mol